Computed reactions, easiest found (electronic energies, gas phase; relative to separate molecules; products apart, ions in contact; closed-shell steps only)

reaction, barrier, reaction energy (kcal/mol)
C=C1BCC(C)C1 >> BC(=C)CC(=C)C  39 ± 1  24 ± 1
C=C1BCC(C)C1 >> BCC(C)C=C=C  56 ± 1  35 ± 1
C=C1BCC(C)C1 >> C=CCBC(=C)C  70 ± 1  16 ± 1
C=C1BCC(C)C1 >> C[C@@H]1CB2C[C@H]2C1  83 ± 1  23 ± 1
CC#C[C@@]1(C)NCC[C@H]1CC >> CC=C=C(C)NCC/C=C\C  54 ± 1  17 ± 1
CC#C[C@@]1(C)NCC[C@H]1CC >> C#CC.CCC1CCN=C1C  67 ± 1  14 ± 1
CC#C[C@@]1(C)NCC[C@H]1CC >> CC[C@@H]1CCN/C1=C1/C[C@H]1C  100 ± 1  3 ± 1
[SiH3]CC1(Cl)CO1 >> C=C(Cl)CO[SiH3]  33 ± 1  -29 ± 1
[SiH3]CC1(Cl)CO1 >> C=C1CO1.[SiH3]Cl  42 ± 1  4 ± 1
[SiH3]CC1(Cl)CO1 >> O=C(C[SiH3])CCl  46 ± 1  -24 ± 1
[SiH3]CC1(Cl)CO1 >> Cl.[SiH3]/C=C1/CO1  50 ± 1  25 ± 1
[SiH3]CC1(Cl)CO1 >> O=CC(Cl)C[SiH3]  57 ± 2  -18 ± 1
[SiH3]CC1(Cl)CO1 >> OC/C(Cl)=C\[SiH3]  60 ± 1  -9 ± 1
[SiH3]CC1(Cl)CO1 >> OC/C(Cl)=C/[SiH3]  61 ± 1  -11 ± 1
C=C([O-])c1ccc(Cl)cc1 >> CC(=O)c1[c-]cc(Cl)cc1  42 ± 1  21 ± 1
C=C([O-])c1ccc(Cl)cc1 >> [O-]C1=C2C=CC(Cl)=CC2C1  46 ± 1  27 ± 1
C=C([O-])c1ccc(Cl)cc1 >> C#C[O-].Clc1ccccc1  58 ± 1  25 ± 1
C=C([O-])c1ccc(Cl)cc1 >> [CH-]=C(O)c1ccc(Cl)cc1  59 ± 1  38 ± 1
C=C([O-])c1ccc(Cl)cc1 >> [O-]C1=C2C=CC(Cl)(C=C2)C1  85 ± 1  59 ± 1
C=C([O-])c1ccc(Cl)cc1 >> [O-]/C=C\c1ccc(Cl)cc1  102 ± 1  -8 ± 1
C=C([O-])c1ccc(Cl)cc1 >> O=C1CC2C=C1[CH-]C=C2Cl  106 ± 1  78 ± 1
CC12N=CN1S2.NC1=C(F)CP1 >> C[C@@]1(S)N=CN1[C@]1(F)CPC1=N  21 ± 2  -46 ± 1
C=CP(C)C(C)=O >> C/C=P/C.C=C=O  57 ± 1  28 ± 1
C=CP(C)C(C)=O >> CC1(C)OCC=P1  61 ± 1  4 ± 1
C=CP(C)C(C)=O >> C/C=P\C.C=C=O  66 ± 1  28 ± 1
C=CP(C)C(C)=O >> C=CP(C)C(=C)O  68 ± 1  11 ± 1
C=CP(C)C(C)=O >> C#C.C/P=C(/C)O  70 ± 1  49 ± 1
C=CP(C)C(C)=O >> C=C1OCCP1C  71 ± 2  0 ± 1
C[C+]1C=CC2(C=C1)CC2C >> CC[CH+]c1ccc(C)cc1  36 ± 1  -6 ± 1
C[C+]1C=CC2(C=C1)CC2C >> C=C1[CH+]C=C(C)[C@@H]2[C@H](C)[C@H]12  49 ± 1  18 ± 1
C=C=C(C)P/C(C)=C/C >> CC#CCC(C)C(C)=P  27 ± 1  2 ± 1
C=C=C(C)P/C(C)=C/C >> C#C[C@@]1(C)P[C@@]1(C)CC  49 ± 1  4 ± 1
COC1=C(O)CS[C@@H](C)[C@H]1C >> C=C(O)[C@H](OC)[C@H](C)C(C)=S  75 ± 1  14 ± 1
COC1=C(O)CS[C@@H](C)[C@H]1C >> COC(=C=O)[C@H](C)[C@H](C)SC  100 ± 1  28 ± 1
C=C1C[C@@]2(CCNS2)[C@H]1C >> C/C=C1\CCNS1.C=C=C  58 ± 1  32 ± 1
C=C1C[C@@]2(CCNS2)[C@H]1C >> C#CCC1(CC)CCNS1  82 ± 2  9 ± 1
C=C1C[C@@]2(CCNS2)[C@H]1C >> C=NS[C@@]1(C)CC(=C)[C@@H]1C  107 ± 1  11 ± 1
CC(O)C=C=N.O=NC1(O)CC1 >> C[C@@H](O)CC(=N)[C@@H]1C[C@]1(O)N=O  74 ± 1  -36 ± 1
C#CC(C)N=O.CBC(C)(C)Cl >> C=C(B(C)C(C)(C)Cl)C(C)N=O  6 ± 1  -46 ± 1
C#CC(C)N=O.CBC(C)(C)Cl >> C/C=C(/BC(C)(C)Cl)C(C)N=O  46 ± 1  -38 ± 1